Computed reactions, easiest found (gas phase, no zero-point energy; products apart; machine-learned potential)

O=C1N[C@H](CCO)[C@H]1C1CCC1
1. N=C=O.OCC/C=C/C1CCC1; barrier 52.4 ± 0.8 kcal/mol, reaction energy 12.2 ± 0.8 kcal/mol  (retro-[2+2] cycloaddition)
2. [O-]C(=C/C1CCC1)/[NH+]=C\CCO; barrier 63.3 ± 2.2 kcal/mol, reaction energy 42.3 ± 0.8 kcal/mol  (ring opening)
3. N=CCCO.O=C=CC1CCC1; barrier 64.7 ± 0.8 kcal/mol, reaction energy 34.5 ± 0.8 kcal/mol  (retro-[2+2] cycloaddition)
4. C=C[C@H]1NC(=O)[C@@H]1C1CCC1.O; barrier 72.0 ± 0.8 kcal/mol, reaction energy 12.2 ± 0.8 kcal/mol  (loss of water)
5. C=O.C[C@H]1NC(=O)[C@@H]1C1CCC1; barrier 95.0 ± 0.8 kcal/mol, reaction energy 18.6 ± 0.8 kcal/mol  (loss of formaldehyde)
6. O=CN1[C@H](CCO)[C@H]1C1CCC1; barrier 98.3 ± 2.2 kcal/mol, reaction energy 20.4 ± 0.8 kcal/mol
7. O=C(CC1CCC1)/N=C\CCO; barrier 116.3 ± 0.8 kcal/mol, reaction energy 4.1 ± 0.8 kcal/mol